Calculated reactions (electronic energies, gas phase; relative to the pair in contact; machine-learned potential, ±3 kJ/mol)

reaction, barrier (kJ/mol)
C=[N+]([O-])[O-].CP(C)C=O>>C=[N+]([O-])P(C)(C)([O-])C=O,107
C=[N+]([O-])[O-].CP(C)C=O>>C=NOC([O-])P(C)(C)=O,127
C=[N+]([O-])[O-].CP(C)C=O>>C=P(C)=C[O-].C[N+](=O)[O-],128
C=[N+]([O-])[O-].CP(C)C=O>>C=N[O-].CP(C)(=O)C=O,214
CO.[NH-]C1=CCC1>>CC[CH-]C#N.CO,168
CO.[NH-]C1=CCC1>>[CH2-]C/C(N)=C/OC,301
CO.[NH-]C1=CCC1>>CC/C=C(\[NH-])OC,329
C=[N+]([O-])[O-].FCc1cccs1>>C[N+](=O)[O-].FCc1[c-]ccs1,122
C=[N+]([O-])[O-].FCc1cccs1>>C=N[O-].O=S1C=CC=C1CF,243
C=[N+]([O-])[O-].FCc1cccs1>>C=[N+]([O-])O.FC=C=C/C=C\[S-],247